Computed reactions, easiest found (gas phase, no zero-point energy; reactants and products apart; closed-shell steps only)

Reactions of CC[SiH](O)CN

| product | reaction energy (eV) | barrier (eV) | kind |
|---|---|---|---|
| CC[Si-](O)C[NH3+] | 2.22 ± 0.02 | 2.66 ± 0.02 | [1,3] hydrogen shift |
| CC.NC[SiH]=O | 1.87 ± 0.02 | 2.91 ± 0.02 | loss of ethane |
| CC[SiH]([O-])[NH2+]C | 0.35 ± 0.02 | 2.93 ± 0.02 |  |
| CC.[O-][SiH]1C[NH2+]1 | 1.60 ± 0.02 | 2.95 ± 0.02 | loss of ethane |
| CC[Si](C)(N)O | -1.67 ± 0.02 | 3.08 ± 0.02 |  |
| CC.O[SiH]1CN1 | 1.25 ± 0.02 | 3.46 ± 0.02 | loss of ethane |
| C/C=[SiH]\CN.O | 3.33 ± 0.02 | 3.50 ± 0.02 | loss of water |
| C=N.CC[Si-]=[OH+].[H][H] | 3.29 ± 0.02 | 3.74 ± 0.02 |  |

* * *

Reactions of CC(=O)[C@H]1C[C@H]1P

| product | reaction energy (eV) | barrier (eV) | kind |
|---|---|---|---|
| C=C(O)[C@H]1C[C@H]1P | 0.57 ± 0.02 | 2.97 ± 0.02 | [1,3] hydrogen shift |
| C/C(O)=C1\CC1P | 0.86 ± 0.02 | 3.04 ± 0.02 | [1,3] hydrogen shift |
| CC(=O)C(C)C=P | -0.26 ± 0.02 | 3.07 ± 0.09 |  |

* * *

Reactions of CS[C@]12C[C@H]1O2.N/C(F)=C/N=O

| product | reaction energy (eV) | barrier (eV) | kind |
|---|---|---|---|
| N[C@@](F)(/C=N/O)CS[C@]12C[C@H]1O2 | -1.48 ± 0.04 | 2.04 ± 0.10 | addition |

* * *

Reactions of C[C@]12C[C@@H](SCF)P1C2

| product | reaction energy (eV) | barrier (eV) | kind |
|---|---|---|---|
| C=C1CPC(SCF)C1 | -0.31 ± 0.03 | 2.35 ± 0.09 |  |

* * *

Reactions of C=C1C/C1=C(\C)CC

| product | reaction energy (eV) | barrier (eV) | kind |
|---|---|---|---|
| C/C=C(\C)C1=C(C)C1 | 0.07 ± 0.01 | 2.00 ± 0.01 | [1,5] hydrogen shift |
| CC1=C(C2(C)CC2)C1 | 0.46 ± 0.01 | 2.81 ± 0.02 |  |
| CC/C(C)=C\C1=CC1 | 0.17 ± 0.01 | 2.87 ± 0.01 |  |

* * *

Reactions of CCOC(N)=S.[SH+]=CC1=[BH-]CO1

| product | reaction energy (eV) | barrier (eV) | kind |
|---|---|---|---|
| CCOC(=S)N[C@H](S)[C@@H]1BCO1 | -0.30 ± 0.04 | 2.61 ± 0.04 | addition |

* * *

Reactions of CC[C@H]1O[C@]2(O)CC[C@H]1C2=S

| product | reaction energy (eV) | barrier (eV) | kind |
|---|---|---|---|
| C/C=C\OC1(O)CCC=C1S | 0.41 ± 0.03 | 1.92 ± 0.03 |  |
| CC[C@@H](O)[C@H]1CCC(=O)C1=S | -0.03 ± 0.03 | 2.17 ± 0.03 |  |
| CC[C@H]1OSC2=C(O)CC[C@@H]21 | 0.50 ± 0.03 | 2.33 ± 0.09 | [1,3] shift of a group |
| C/C=C/C1CCC(O)(O)C1=S | -0.02 ± 0.03 | 2.81 ± 0.03 |  |
| C/C=C\C1CCC(O)(O)C1=S | 0.02 ± 0.03 | 2.92 ± 0.03 |  |
| CC[C@H]1OC(=O)CC[C@H]1C=S | -0.40 ± 0.03 | 3.31 ± 0.03 |  |
| CC[C@H]1OC(=O)C(=S)[C@@H]1CC | -0.50 ± 0.03 | 3.44 ± 0.03 |  |

* * *

Reactions of C=C(/N=C(/O)Cl)C(O)CC

| product | reaction energy (eV) | barrier (eV) | kind |
|---|---|---|---|
| C=C(N=C=O)C(O)CC.Cl | -0.23 ± 0.03 | 1.19 ± 0.03 | loss of hydrogen chloride |
| C=C1N=C(O)OC1CC.Cl | -0.37 ± 0.03 | 1.57 ± 0.03 | loss of hydrogen chloride |
| C=C(NC(=O)Cl)C(O)CC | -0.86 ± 0.03 | 1.59 ± 0.03 | [1,3] hydrogen shift |
| CC[C@H]1O[C@]1(C)/N=C(/O)Cl | 0.28 ± 0.03 | 2.80 ± 0.03 |  |
| C=C=NC(O)Cl.CCC=O | 1.34 ± 0.03 | 3.07 ± 0.03 |  |
| C=C(/C=C\C)/N=C(/O)Cl.O | 0.52 ± 0.03 | 3.28 ± 0.03 | loss of water |

* * *

Reactions of CC1=CCC=C1S

| product | reaction energy (eV) | barrier (eV) | kind |
|---|---|---|---|
| CC1=C(S)CC=C1 | 0.01 ± 0.02 | 1.31 ± 0.02 | [1,5] hydrogen shift |
| CC1=C(S)C=CC1 | 0.01 ± 0.02 | 1.34 ± 0.02 | [1,5] hydrogen shift |
| CC1=CCCC1=S | -0.31 ± 0.02 | 2.41 ± 0.02 | [1,3] hydrogen shift |

* * *

Reactions of CCO/C(=C\Cl)C(=S)ON

| product | reaction energy (eV) | barrier (eV) | kind |
|---|---|---|---|
| C=C.NOC(=S)C(=O)CCl | 0.52 ± 0.03 | 2.01 ± 0.03 | loss of ethylene |
| CCOC(=C=S)CCl.N=O | 1.99 ± 0.03 | 3.03 ± 0.03 |  |

* * *

Reactions of NC1OC(=O)O1

| product | reaction energy (eV) | barrier (eV) | kind |
|---|---|---|---|
| NC=O.O=C=O | -1.07 ± 0.02 | 0.61 ± 0.02 | retro-[2+2] cycloaddition |

* * *

Reactions of CCC1=C(C)C(O)C1

| product | reaction energy (eV) | barrier (eV) | kind |
|---|---|---|---|
| C=C(CC)/C(C)=C/O | -0.32 ± 0.01 | 1.28 ± 0.01 | ring opening |
| C=C(CC)/C(C)=C\O | -0.34 ± 0.01 | 1.93 ± 0.02 | ring opening |
| C/C=C(\CC)CC=O | -0.51 ± 0.01 | 3.24 ± 0.01 |  |
| C/C=C1\CC=C1C.O | 0.58 ± 0.01 | 3.33 ± 0.01 | loss of water |
| C=C(CC)C(C)C=O | -0.50 ± 0.01 | 3.42 ± 0.02 |  |
| CCC1=C(C)C=C1.O | 2.13 ± 0.01 | 3.59 ± 0.01 | loss of water |